Computed activation energies (electronic energies, gas phase; relative to the pair in contact; ±0.8 kcal/mol)

reactant: CC(=O)[O-:4].[CH:1](=[NH:2])[Cl:3]
product: CC(=O)[OH:4].[CH:1]#[N:2].[Cl-:3]
bonds: broken C1–Cl3, N2–H5; formed H5–O4
barrier: 1.3 kcal/mol

reactant: CC(=O)[O-:3].N=[CH:1][Cl:2]
product: CC(=O)[OH:3].[Cl-:2].[NH+]#[C-:1]
bonds: broken C1–Cl2, C1–H4; formed H4–O3
barrier: 10.2 kcal/mol

* * *

reactant: CC(=O)[O-:4].FC(F)(F)[O:3][CH:1]=[NH:2]
product: CC(=O)[OH:4].FC(F)(F)[O-:3].[CH:1]#[N:2]
bonds: broken C1–O3, N2–H5; formed H5–O4
barrier: 4.6 kcal/mol

reactant: CC(=O)[O-:3].N=[CH:1][O:2]C(F)(F)F
product: CC(=O)[OH:3].FC(F)(F)[O-:2].[NH+]#[C-:1]
bonds: broken C1–O2, C1–H4; formed H4–O3
barrier: 18.0 kcal/mol

reactant: CC(=O)[O-:4].FC(F)(F)[O:3][CH:1]=[NH:2]
product: CC(=O)[OH:4].FC(F)(F)[OH:3].[C-:1]#[N:2]
bonds: broken C1–O3, C1–H5, N2–H6; formed O3–H6, H5–O4
barrier: 20.2 kcal/mol

reactant: FC(F)(F)O[CH:1]=[NH:2].[O-]C([CH3:3])=[O:4]
product: [O-]C(=[CH2:3])[O:4][CH:1](OC(F)(F)F)[NH2:2]
bonds: broken C3–H5; formed C1–O4, N2–H5
barrier: 41.8 kcal/mol

* * *

reactant: C[C:1](C=N)=[CH2:2].C[C:3]#[O+:4]
product: C[C:1]1(C=N)[CH2:2][O+:4]=[C:3]1C
bonds: formed C1–C3, C2–O4
barrier: 34.5 kcal/mol